[R]CC(=O)P(C)C ([1,3] hydrogen shift): calculated barriers for 6 substituents R (gas phase, no zero-point energy; closed-shell steps only; lowest routes found; ±0.6 kcal/mol)

R = methoxycarbonyl: COC(=O)CC(=O)P(C)C → COC(=O)/C=C(\O)P(C)C

| R | barrier (kcal/mol) | reaction energy (kcal/mol) |
|---|---|---|
| formyl | 56.2 | -3.6 |
| acetyl | 58.2 | -2.6 |
| methoxycarbonyl | 58.9 | -2.7 |
| trimethylsilyl | 60.3 | 11.2 |
| dimethylphosphino | 64.5 | 6.5 |
| H | 67.2 | 10.9 |